Lowest calculated barriers found (electronic energies, gas phase; reactants and products apart)

Reactions of CCOC(P)=C=S
1. CCOC(=P)C=S; activation energy 39 ± 1 kcal/mol   ΔE -12 ± 1 kcal/mol  ([1,3] hydrogen shift)
2. C=C.O=C(P)C=S; activation energy 50 ± 1 kcal/mol   ΔE 6 ± 1 kcal/mol  (loss of ethylene)
3. P[C@@]12OCC[C@@H]1S2; activation energy 52 ± 1 kcal/mol   ΔE -23 ± 1 kcal/mol
4. CCO.P=C=C=S; activation energy 53 ± 1 kcal/mol   ΔE 16 ± 1 kcal/mol  (loss of ethanol)
5. CCOC1=[PH]=C1S; activation energy 57 ± 1 kcal/mol   ΔE 7 ± 1 kcal/mol

Reactions of C=N/C(C)=C\C.O=C=C(O)N=O
1. C=N[C@@]1(C)O/C(=N\O)C(=O)[C@H]1C; activation energy 4 ± 1 kcal/mol   ΔE -59 ± 1 kcal/mol
2. C/C=C(/C)N(C)C(=O)C(=O)N=O; activation energy 34 ± 1 kcal/mol   ΔE -37 ± 2 kcal/mol  (addition)
3. C=CC(C)(N=C)ONC(O)=C=O; activation energy 36 ± 1 kcal/mol   ΔE -5 ± 1 kcal/mol  (addition)

Reactions of CC1=C(CS)C(=C=O)CO1
1. CC1=[O+]CC(C=O)=C1C[S-]; activation energy 34 ± 2 kcal/mol   ΔE 27 ± 2 kcal/mol  ([1,5] hydrogen shift)
2. C=C(C(=C)C(=O)S)C(C)=O; activation energy 37 ± 1 kcal/mol   ΔE -13 ± 1 kcal/mol
3. CC1=C2CSC(=O)C2CO1; activation energy 40 ± 1 kcal/mol   ΔE -27 ± 1 kcal/mol
4. CC1=C2CSC(O)=C2CO1; activation energy 54 ± 1 kcal/mol   ΔE -8 ± 1 kcal/mol
5. C=C1C(=O)SCC1C(C)=O; activation energy 55 ± 1 kcal/mol   ΔE -31 ± 1 kcal/mol
6. CC1OCC2=C1CSC2=O; activation energy 55 ± 1 kcal/mol   ΔE -28 ± 1 kcal/mol
7. C=C1OCC(C=O)=C1CS; activation energy 86 ± 1 kcal/mol   ΔE -6 ± 1 kcal/mol  ([1,5] hydrogen shift)